Isomers by computed energy, kcal/mol (electronic energies, gas phase; best shapes found; ±0.6 kcal/mol)

| isomer | energy |
|---|---|
| C[SiH](CS)OC(=O)F | 0.0 |
| C[Si]1(C)OC(F)OS1 | 1.5 |
| C[SiH](F)CSOC=O | 9.6 |
| C[Si@H]1CSO[C@@H](F)O1 | 22.8 |
| C[Si@@H](C=S)O[C@@H](O)F | 26.3 |
| C[SiH2]CSOC(=O)F | 52.5 |

| isomer | energy |
|---|---|
| CCC1(O)N=NSC1(C)C | 0.0 |
| CCC(=O)C(C)(C)SN=N | 13.2 |
| CCC1([O-])N=[NH+]SC1(C)C | 42.7 |

| isomer | energy |
|---|---|
| C=CC(=S)C(F)(F)Cl | 0.0 |
| FC(F)(Cl)C1=CCS1 | 1.5 |
| C=CC(SCl)=C(F)F | 6.6 |
| FC1(F)S/C1=C/CCl | 11.9 |
| C=C=C(S)C(F)(F)Cl | 13.9 |
| FC/C=C1/SC1(F)Cl | 17.8 |
| FC(F)(Cl)[C@]12C[C@H]1S2 | 22.3 |

| isomer | energy |
|---|---|
| COC1=NC(=O)CC1C | 0.0 |
| COC1=CCCC(O)=N1 | 15.8 |
| C=C/C(=N\C(=C)O)OC | 37.3 |